Addition: 6 computed examples (gas phase, electronic energies; relative to separate molecules; closed-shell steps only)

reaction energy, barrier in kcal/mol
C#CCCS(=O)(=O)Cl.Cl>>O=S(=O)(Cl)CC/C=C/Cl  -29.2 ± 0.6  49.1 ± 0.6
NP(F)C=C=O.O=CC(O)CO>>NP(F)[C@@H](C=O)[C@@](O)(C=O)CO  -16.6 ± 0.8  54.0 ± 2.2
C=CN(N)CCl.OCC(Cl)CS>>C[C@@H](OC[C@@H](Cl)CS)N(N)CCl  -15.7 ± 0.8  43.1 ± 0.8
C=CC(=C)C.O=S(=O)(Cl)CC1CC1>>CC(C)=CCC1(CS(=O)(=O)Cl)CC1  -23.5 ± 0.9  57.1 ± 0.9
NO.O=S(=O)(Cl)COc1ccccc1>>O=S(O)(Cl)(COc1ccccc1)NO  32.6 ± 1.0  47.3 ± 1.0
CCS(=O)(=O)Cl.S>>CCS(=O)(O)(S)Cl  38.0 ± 0.5  42.3 ± 0.5